[R]CC(=O)OC(=O)CP(C)C: calculated barriers against R (electronic energies, gas phase; lowest routes found; from a machine-learned potential, ±3 kJ/mol)

R = dihydroxyboryl: CP(C)CC(=O)OC(=O)CB(O)O → CP(C)CC(=O)O.O=C=CB(O)O

barrier, kJ/mol
CP(C)CC(=O)OC(=O)C[SiH3] → CP(C)CC(=O)O.O=C=C[SiH3]: 158
CP(C)CC(=O)OC(=O)CN → CP(C)CC(=O)O.NC=C=O: 177
CSCC(=O)OC(=O)CP(C)C → CP(C)CC(=O)O.CSC=C=O: 167
CP(C)CC(=O)OC(=O)CB(O)O → CP(C)CC(=O)O.O=C=CB(O)O: 165
CC(=O)OC(=O)CP(C)C → C=C=O.CP(C)CC(=O)O: 168